Computed reactions and their energies (gas phase, electronic energies; products apart; ±0.03 eV)

CNC(N)(/N=C(/C)O)C(C)=N
→ CC(=N)/C(N)=N/C(C)=O.CN: ΔE -0.02 eV
→ CC(=N)C(=N)/N=C(/C)O.CN: ΔE 0.38 eV
→ C.CNC(N)(N=C=O)C(C)=N: ΔE 0.34 eV